Calculated reaction path (gas phase, electronic energies; from a machine-learned potential, ±0.7 kcal/mol)

NCC(=O)C(O)(CBr)N=C=O → NCC1(O)OC(=O)N=C1CBr

Reactant (Å):
N -2.649 1.082 0.719
C -1.558 0.145 0.845
C -0.352 0.443 -0.019
O -0.291 1.387 -0.769
C 0.871 -0.507 0.072
O 0.731 -1.452 1.091
C 1.122 -1.151 -1.288
Br -0.334 -2.352 -1.755
N 2.037 0.268 0.399
C 2.381 1.362 -0.003
O 2.847 2.386 -0.297
H -2.343 2.004 1.001
H -2.915 1.169 -0.253
H -1.219 0.087 1.881
H -1.899 -0.863 0.596
H 0.229 -2.196 0.741
H 2.028 -1.746 -1.253
H 1.166 -0.394 -2.063

Transition state (Å), 37.1 kcal/mol above it:
N -2.274 1.094 -0.358
C -1.589 0.204 0.563
C -0.097 0.379 0.507
O 0.381 1.493 0.915
C 0.963 -0.372 -0.192
O 0.708 -0.986 1.368
C 0.884 -1.457 -1.220
Br -0.483 -2.806 -0.953
N 2.085 0.359 -0.267
C 1.915 1.508 0.382
O 2.526 2.470 0.662
H -2.002 2.054 -0.195
H -2.061 0.868 -1.320
H -1.899 0.434 1.581
H -1.863 -0.821 0.342
H 0.127 -1.757 1.259
H 1.835 -1.978 -1.235
H 0.698 -1.012 -2.192

Product (Å), at -3.9 kcal/mol:
N -1.495 1.462 -0.747
C -1.485 0.439 0.275
C -0.113 0.023 0.802
O 0.563 1.160 1.291
C 0.855 -0.453 -0.273
O -0.228 -0.865 1.875
C 0.603 -1.545 -1.249
Br 0.143 -3.228 -0.384
N 1.919 0.247 -0.331
C 1.769 1.281 0.661
O 2.548 2.143 0.891
H -1.037 2.302 -0.422
H -1.037 1.168 -1.599
H -2.046 0.786 1.142
H -1.990 -0.456 -0.095
H -0.358 -1.757 1.534
H 1.491 -1.723 -1.842
H -0.246 -1.311 -1.886

Changing bonds at start, saddle and product (Å; atoms numbered as listed): C5-O6 1.40, 1.70, 2.44; C3-O6 2.45, 1.80, 1.40; O4-C10 2.78, 1.62, 1.37


C=C(C/C(N)=N\C)ON → C=C(CC(=N)NC)ON ([1,3] hydrogen shift)

Reactant (Å):
C -1.000 -1.407 1.140
C 0.184 -1.186 0.576
C 0.402 -0.431 -0.711
C 0.011 1.028 -0.589
N 1.013 1.799 -0.032
N -1.077 1.585 -0.945
C -2.135 0.840 -1.584
O 1.295 -1.774 1.155
N 2.336 -0.790 1.322
H -1.073 -1.956 2.066
H -1.900 -1.049 0.667
H -0.160 -0.913 -1.506
H 1.455 -0.482 -0.977
H 1.643 1.303 0.579
H 0.699 2.698 0.293
H -2.344 1.279 -2.560
H -3.045 0.938 -0.991
H -1.942 -0.226 -1.728
H 3.165 -1.267 0.984
H 2.438 -0.735 2.332

Transition state (Å), 45.6 kcal/mol above it:
C -0.908 -1.747 1.179
C 0.237 -1.368 0.616
C 0.338 -0.548 -0.646
C 0.097 0.913 -0.407
N 0.949 1.793 0.094
N -1.020 1.587 -0.633
C -2.046 1.247 -1.589
O 1.408 -1.852 1.160
N 2.416 -0.825 1.204
H -0.907 -2.327 2.088
H -1.848 -1.489 0.717
H -0.400 -0.922 -1.353
H 1.324 -0.679 -1.084
H 1.708 1.463 0.673
H -0.176 2.505 -0.111
H -1.807 1.612 -2.591
H -2.987 1.698 -1.281
H -2.200 0.167 -1.648
H 3.253 -1.314 0.904
H 2.534 -0.657 2.200

Product (Å), at 2.5 kcal/mol:
C -0.920 -1.645 1.068
C 0.249 -1.299 0.533
C 0.427 -0.396 -0.660
C 0.220 1.066 -0.316
N 1.140 1.850 0.100
N -1.075 1.538 -0.381
C -2.025 1.095 -1.384
O 1.384 -1.880 1.064
N 2.458 -0.925 1.145
H -0.959 -2.279 1.939
H -1.842 -1.300 0.627
H -0.273 -0.709 -1.432
H 1.431 -0.516 -1.052
H 2.004 1.324 0.198
H -1.094 2.528 -0.192
H -1.662 1.215 -2.408
H -2.931 1.685 -1.273
H -2.299 0.054 -1.232
H 3.276 -1.512 1.028
H 2.454 -0.638 2.121

Bond lengths, start to saddle to product (Å; atoms in order): N5-H15 1.01, 1.35, 2.35; N6-H15 2.43, 1.35, 1.01


CC[C@](C)(Br)[C@@H]1C[C@@H]1C → C[C@H]1C[C@H]1C(C)(C)CBr

Reactant (Å):
C 0.345 0.431 2.283
C 1.054 -0.354 1.184
C 0.098 -0.937 0.141
C -0.747 -2.069 0.708
Br 1.251 -1.800 -1.225
C -0.816 0.117 -0.452
C -1.190 0.252 -1.901
C -0.430 1.357 -1.216
C 0.976 1.710 -1.627
H 1.072 0.788 3.010
H -0.173 1.299 1.877
H -0.381 -0.180 2.818
H 1.767 0.296 0.679
H 1.624 -1.175 1.621
H -0.115 -2.851 1.127
H -1.398 -1.684 1.494
H -1.372 -2.502 -0.070
H -1.645 0.281 0.229
H -2.231 0.404 -2.147
H -0.633 -0.352 -2.603
H -1.029 2.220 -0.952
H 0.952 2.382 -2.485
H 1.551 0.831 -1.907
H 1.504 2.221 -0.822

Transition state (Å), 57.6 kcal/mol above it:
C 0.490 0.236 2.089
C 1.210 -0.563 0.627
C -0.173 -0.639 0.520
C -0.834 -1.928 0.883
Br 1.779 -1.894 -1.760
C -1.026 0.350 -0.156
C -1.195 0.222 -1.667
C -0.602 1.465 -1.086
C 0.823 1.830 -1.418
H 1.357 -0.010 2.697
H 0.422 1.292 1.863
H -0.395 -0.125 2.603
H 1.773 0.240 0.190
H 1.754 -1.423 0.978
H -0.267 -2.481 1.629
H -1.860 -1.781 1.215
H -0.830 -2.514 -0.038
H -1.956 0.519 0.373
H -2.209 0.228 -2.036
H -0.499 -0.453 -2.152
H -1.274 2.310 -1.019
H 0.821 2.491 -2.284
H 1.409 0.950 -1.684
H 1.311 2.368 -0.602

Product (Å), at 3.3 kcal/mol:
C 0.125 0.160 2.044
C 1.443 -0.734 0.229
C -0.000 -0.562 0.692
C -0.643 -1.929 0.917
Br 1.730 -1.802 -1.381
C -0.936 0.277 -0.169
C -1.175 0.172 -1.651
C -0.631 1.451 -1.067
C 0.749 1.922 -1.452
H 0.717 -0.424 2.750
H 0.595 1.138 1.923
H -0.863 0.313 2.477
H 1.931 0.214 0.039
H 1.996 -1.273 0.993
H -0.042 -2.533 1.598
H -1.636 -1.808 1.352
H -0.746 -2.468 -0.022
H -1.859 0.430 0.382
H -2.199 0.141 -1.992
H -0.482 -0.415 -2.234
H -1.346 2.257 -0.968
H 0.676 2.616 -2.289
H 1.383 1.098 -1.777
H 1.247 2.444 -0.634

Changing bonds at start, saddle and product (Å; atoms numbered as listed): C1-C2 1.53, 1.82, 2.41; C3-Br5 1.98, 3.25, 2.97; C1-C3 2.55, 1.92, 1.54; C2-Br5 2.82, 2.79, 1.95